Calculated start, saddle point and product (electronic energies, gas phase; machine-learned potential, ±0.7 kcal/mol)

CC(=O)CC(Cl)CC=O → CC1=C[C@@H](Cl)C[C@@H](O)O1

Reactant (Å):
C -1.59 0.13 1.04
C -0.78 1.13 0.24
Cl -1.88 2.10 -0.80
C -2.30 -0.96 0.28
O -2.15 -1.21 -0.89
C 0.32 0.54 -0.64
C 1.42 -0.13 0.16
C 2.55 -0.71 -0.65
O 1.41 -0.17 1.37
H -0.92 -0.36 1.75
H -2.34 0.65 1.63
H -0.34 1.84 0.93
H -2.98 -1.57 0.90
H -0.11 -0.18 -1.34
H 0.77 1.33 -1.23
H 3.14 0.11 -1.06
H 2.18 -1.30 -1.48
H 3.18 -1.32 -0.01

Transition state (Å), 38.0 kcal/mol above it:
C -1.46 0.46 1.15
C -0.68 1.41 0.23
Cl -1.81 2.37 -0.79
C -1.36 -0.93 0.58
O -1.57 -1.04 -0.68
C 0.27 0.66 -0.68
C 0.98 -0.42 -0.11
C 2.27 -0.92 -0.68
O 0.43 -1.12 0.81
H -1.04 0.48 2.16
H -2.51 0.75 1.20
H -0.16 2.16 0.82
H -1.60 -1.78 1.21
H -0.70 -0.21 -1.10
H 0.78 1.24 -1.43
H 2.88 -0.10 -1.05
H 2.05 -1.59 -1.51
H 2.81 -1.48 0.08

Product (Å), at -1.9 kcal/mol:
C -1.28 0.44 1.13
C -0.60 1.47 0.24
Cl -1.73 2.00 -1.10
C -1.18 -0.96 0.54
O -1.90 -1.13 -0.63
C 0.66 0.93 -0.33
C 0.99 -0.36 -0.23
C 2.26 -0.95 -0.72
O 0.20 -1.31 0.35
H -0.75 0.44 2.09
H -2.32 0.70 1.31
H -0.43 2.40 0.78
H -1.54 -1.70 1.24
H -1.87 -0.32 -1.15
H 1.33 1.61 -0.84
H 2.90 -0.19 -1.15
H 2.05 -1.72 -1.46
H 2.79 -1.43 0.11

Bond lengths, start to saddle to product (Å; atoms in order): C6-H14 1.09, 1.36, 2.93; C4-O9 3.94, 1.82, 1.43; O5-H14 2.33, 1.28, 0.96